Computed barriers and reaction energies (gas phase, no zero-point energy; relative to separate molecules; products apart, ions in contact; closed-shell steps only; machine-learned potential)

CN1C[C@]1(Br)[C@:1]1(F)[NH:2][C:3]1=O → CN1CC1(Br)[C:1](F)=[NH:2].[O+]#[C-:3] (retro-[2+1] cycloaddition): broken C1-C3, N2-C3; ΔE = -22.0 ± 0.7 kcal/mol; barrier 31.3 ± 0.7 kcal/mol

C[N:1]1[CH2:2][C@@:3]1([C@]1(F)NC1=O)[Br:4] → C/[N:1]=[C:3](/C1(F)NC1=O)[CH2:2][Br:4] (rearrangement): broken N1-C2, C3-Br4; formed C2-Br4; ΔE = -17.7 ± 0.7 kcal/mol; barrier 48.2 ± 2.1 kcal/mol

CN1C[C@]1(Br)[C@@:1]1([F:2])C(=O)[NH:3]1 → CN1CC1(Br)[C:1]1=[N:3]C1=O.[FH:2] (loss of hydrogen fluoride): broken C1-F2, N3-H4; formed F2-H4; ΔE = +15.8 ± 0.7 kcal/mol; barrier 57.9 ± 0.7 kcal/mol

CN1C[C@:1]1(Br)[C@:2]1(F)[NH:3][C:4]1=O → CN1C[C:1]1(Br)[C:4](=O)[C:2](F)=[NH:3] (rearrangement): broken C1-C2, N3-C4; formed C1-C4; ΔE = -21.7 ± 0.7 kcal/mol; barrier 60.7 ± 0.7 kcal/mol

* * *

C[C@@H]1C(C)(C)[N:3](C)[C@H:1]1[OH:2] → CC(C(C)(C)[NH:3]C)[CH:1]=[O:2] (rearrangement): broken C1-N3, O2-H4; formed N3-H4; ΔE = -3.7 ± 0.6 kcal/mol; barrier 39.4 ± 0.6 kcal/mol

C[C@H:1]1[C@H:2](O)[N:3](C)[C:4]1(C)C → C/[N:3]=[CH:2]\O.C[CH:1]=[C:4](C)C (retro-[2+2] cycloaddition): broken C1-C2, N3-C4; ΔE = +13.0 ± 0.6 kcal/mol; barrier 68.1 ± 2.1 kcal/mol

CN1C(C)(C)[C@@H:1](C)[C@@H:2]1[OH:3] → CN(C(C)(C)[CH2:1]C)[CH:2]=[O:3] (rearrangement): broken C1-C2, O3-H4; formed C1-H4; ΔE = -18.8 ± 0.6 kcal/mol; barrier 81.7 ± 0.6 kcal/mol

* * *

Cl[C:1]1=C=C[S:2][CH2:3][O:4]1 → Cl[C:1]#CC=[S:2].[CH2:3]=[O:4] (retro-[4+2] cycloaddition): broken C1-O4, S2-C3; ΔE = +16.8 ± 0.5 kcal/mol; barrier 37.3 ± 0.5 kcal/mol

ClC1=C=[CH:1][S:2][CH2:3]O1 → ClC(=C=[CH2:1])O[CH:3]=[S:2] (rearrangement): broken C1-S2, C3-H4; formed C1-H4; ΔE = -6.8 ± 0.5 kcal/mol; barrier 54.0 ± 0.5 kcal/mol

* * *

C=CC#CNC(=[O:1])[PH2:2] → C=CC#CNC([OH:1])=[PH:2] ([1,3] hydrogen shift): broken P2-H3; formed O1-H3; ΔE = +11.1 ± 0.6 kcal/mol; barrier 45.3 ± 0.6 kcal/mol

C=CC#C[NH:1][C:2](=O)[PH2:3] → C=CC#C[N:1]=[C:2]=O.[PH3:3] (fragmentation): broken N1-H4, C2-P3; formed P3-H4; ΔE = +14.5 ± 0.6 kcal/mol; barrier 53.1 ± 0.6 kcal/mol

C=CC#C[NH:1][C:2](=O)[PH2:3] → C=CC#C[NH2:1].O=[C:2]=[PH:3] (fragmentation): broken N1-C2, P3-H4; formed N1-H4; ΔE = +17.4 ± 0.6 kcal/mol; barrier 57.0 ± 0.6 kcal/mol

C=C[C:1]#C[NH:2]C(=O)P → C=C[CH:1]=C=[N:2]C(=O)P (rearrangement): broken N2-H3; formed C1-H3; ΔE = -5.8 ± 0.6 kcal/mol; barrier 70.9 ± 0.6 kcal/mol

O=C(P)[NH:2]C#CC=[CH2:1] → O=C(P)[N:2]=C=C=C[CH3:1] ([1,5] hydrogen shift): broken N2-H3; formed C1-H3; ΔE = +6.8 ± 0.6 kcal/mol; barrier 71.0 ± 0.6 kcal/mol

* * *

C[C@H](ON)[C@@H](Br)[C@@:1](N)([CH3:2])[Br:3] → C[C@H](ON)[C@@H](Br)[C:1](N)=[CH2:2].[BrH:3] (loss of hydrogen bromide): broken C1-Br3, C2-H4; formed Br3-H4; ΔE = +20.2 ± 0.7 kcal/mol; barrier 23.6 ± 0.7 kcal/mol

C[C@@](Br)([C@@H:2]([C@H:1](C)ON)[Br:3])[NH2:4] → CC(Br)(/[CH:2]=[C:1](/C)ON)[NH3+:4].[Br-:3] (loss of bromide): broken C1-H5, C2-Br3; formed N4-H5; ΔE = +37.0 ± 0.7 kcal/mol; barrier 64.4 ± 0.7 kcal/mol

* * *

CC[CH:1](/C=[CH:2]/C=O)[CH2:3][PH2:4] → CC/[CH:1]=C/[CH2:2]C=O.[CH2:3]=[PH:4] (fragmentation): broken C1-C3, P4-H5; formed C2-H5; ΔE = +28.1 ± 0.6 kcal/mol; barrier 49.1 ± 0.6 kcal/mol

CCC(/[CH:1]=C/C=[O:2])[CH2:3]P → CC[C@H]1[C@@H:1](/C=C\[OH:2])[C@H:3]1P (rearrangement): broken C3-H4; formed C1-C3, O2-H4; ΔE = +15.6 ± 0.6 kcal/mol; barrier 55.0 ± 0.7 kcal/mol

C[CH2:1]C(CP)/[CH:2]=C/C=[O:3] → C[C@H:1]1[C@H](CP)[C@@H:2]1/C=C\[OH:3] (rearrangement): broken C1-H4; formed C1-C2, O3-H4; ΔE = +14.4 ± 0.6 kcal/mol; barrier 59.4 ± 0.6 kcal/mol

O=C/[CH:4]=C/[CH:3](CP)[CH2:2][CH3:1] → O=C[CH2:4]/C=[CH:3]\CP.[CH2:1]=[CH2:2] (loss of ethylene): broken C1-H5, C2-C3; formed C4-H5; ΔE = +30.4 ± 0.6 kcal/mol; barrier 63.3 ± 0.6 kcal/mol

CCC(/C=[CH:1]/C=[O:2])CP → CCC(C=[C:1]=C[OH:2])CP ([1,3] hydrogen shift): broken C1-H3; formed O2-H3; ΔE = +26.5 ± 0.6 kcal/mol; barrier 73.6 ± 0.6 kcal/mol

CCC(C[PH2:3])/[CH:1]=[CH:2]/C=O → CC[C@@H]1C[PH:3][C@H:2](C=O)[CH2:1]1 (rearrangement): broken P3-H4; formed C1-H4, C2-P3; ΔE = -19.8 ± 0.6 kcal/mol; barrier 80.5 ± 2.1 kcal/mol

* * *

C1OC[NH:4][O:3][CH2:2]1.CC(=O)O[PH2:1] → C(OC[NH2:4])[CH:2]=[O:3].CC(=O)O[PH2:1] (exchange): broken P1-H5, C2-H6, O3-N4; formed P1-H6, H5-N4; ΔE = -32.6 ± 0.8 kcal/mol; barrier 57.7 ± 2.2 kcal/mol

C1NOC[CH2:3]O1.C[C:1](=O)[O:2]P → C[C:1](=O)[CH:3]1CONCO1.P[OH:2] (exchange): broken C1-O2, C3-H4; formed C1-C3, O2-H4; ΔE = +6.0 ± 0.8 kcal/mol; barrier 81.2 ± 0.8 kcal/mol

C1NOC[CH2:3]O1.C[C:1](OP)=[O:2] → C[C@@:1](OP)([OH:2])[C@H:3]1CONCO1 (addition): broken C3-H4; formed C1-C3, O2-H4; ΔE = -0.3 ± 0.8 kcal/mol; barrier 87.7 ± 0.8 kcal/mol

* * *

CC(C)(F)CC1=C[CH2:1][CH2:2]1 → CC(C)(F)CC(C=[CH2:1])=[CH2:2] (ring opening): broken C1-C2; ΔE = -8.1 ± 0.6 kcal/mol; barrier 37.0 ± 0.7 kcal/mol

C[C:1](C)([F:2])[CH2:3]C1=CCC1 → C[C:1](C)=[CH:3]C1=CCC1.[FH:2] (loss of hydrogen fluoride): broken C1-F2, C3-H4; formed F2-H4; ΔE = +13.4 ± 0.6 kcal/mol; barrier 58.3 ± 0.6 kcal/mol

C[C:2](CC1=CCC1)([CH3:1])[F:3] → C[C:2](CC1=CCC1)=[CH2:1].[FH:3] (loss of hydrogen fluoride): broken C1-H4, C2-F3; formed F3-H4; ΔE = +18.6 ± 0.6 kcal/mol; barrier 59.6 ± 0.6 kcal/mol

C[C:1](F)([CH3:2])[CH2:3]C1=[CH:4]CC1 → C1C[CH2:4]C1=[CH2:3].C[C:1](F)=[CH2:2] (fragmentation): broken C1-C3, C2-H5; formed C4-H5; ΔE = +27.1 ± 0.6 kcal/mol; barrier 64.9 ± 0.7 kcal/mol

CC(F)(C[C:2]1=[CH:3]CC1)[CH3:1] → CC1(F)C[C@H:2]2CC[C@@H:3]2[CH2:1]1 (rearrangement): broken C1-H4; formed C1-C3, C2-H4; ΔE = +2.6 ± 0.6 kcal/mol; barrier 109.7 ± 0.7 kcal/mol